Reactions found by calculation (gas phase, no zero-point energy; products apart)

reactant: N[C:2](ON1CCOC1=S)([NH2:1])[F:3]
product: N[C:2](ON1CCOC1=S)=[NH:1].[FH:3]
bonds: broken N1-H4, C2-F3; formed F3-H4
barrier: 124 ± 3 kJ/mol
reaction energy: +52 ± 3 kJ/mol

reactant: NC(N)(F)[O:1][N:2]1C(=S)OC[CH2:3]1
product: NC(N)(F)[OH:1].S=C1OC[CH:3]=[N:2]1
bonds: broken O1-N2, C3-H4; formed O1-H4
barrier: 203 ± 9 kJ/mol
reaction energy: -70 ± 3 kJ/mol

reactant: F[C:2](ON1CCOC1=S)([NH2:1])[NH2:3]
product: F[C:2](ON1CCOC1=S)=[NH:3].[NH3:1]
bonds: broken N1-C2, N3-H4; formed N1-H4
barrier: 255 ± 3 kJ/mol
reaction energy: +101 ± 3 kJ/mol